Easiest reactions found, calculated (gas phase, no zero-point energy; products apart; closed-shell steps only)

{"reactant": "C#CC1COC1=O", "reactions_kj_mol": [{"product": "C#CC=C.O=C=O", "barrier": 170, "reaction_energy": -73, "error": 1, "type": "retro-[2+2] cycloaddition"}, {"product": "C#CC=C=O.C=O", "barrier": 228, "reaction_energy": 136, "error": 1, "type": "retro-[2+2] cycloaddition"}, {"product": "O=C1C=C=CCO1", "barrier": 298, "reaction_energy": 55, "error": 1, "type": "[1,3] shift of a group"}, {"product": "C#CCC=O.[C-]#[O+]", "barrier": 317, "reaction_energy": 20, "error": 1, "type": "loss of carbon monoxide"}, {"product": "C#CC(=C=O)CO", "barrier": 330, "reaction_energy": 56, "error": 1}, {"product": "C#CC1=C(O)OC1", "barrier": 366, "reaction_energy": 105, "error": 1, "type": "[1,3] hydrogen shift"}]}

{"reactant": "C=CC1C=C1OC", "reactions_kj_mol": [{"product": "C=C/C=C\\[C]OC", "barrier": 112, "reaction_energy": 13, "error": 1, "type": "ring opening"}, {"product": "COC1=CCC=C1", "barrier": 155, "reaction_energy": -230, "error": 8, "type": "[1,3] shift of a group"}]}

{"reactant": "CNC(C)CCC(C)=O", "reactions_kj_mol": [{"product": "C[C@@H]1CC[C@@](C)(O)N1C", "barrier": 138, "reaction_energy": -27, "error": 3}, {"product": "CCC(C)N(C)C(C)=O", "barrier": 298, "reaction_energy": -58, "error": 3}, {"product": "C=CC(C)NC.CC=O", "barrier": 352, "reaction_energy": 126, "error": 3, "type": "loss of acetaldehyde"}, {"product": "C=C=O.CCC(C)NC", "barrier": 386, "reaction_energy": 119, "error": 3, "type": "loss of ketene"}]}

{"reactant": "C=C(C)/C(=C\\C)CN(S)CO", "reactions_kj_mol": [{"product": "C=CC(CN(S)CO)=C(C)C", "barrier": 171, "reaction_energy": 3, "error": 3, "type": "[1,5] hydrogen shift"}, {"product": "C=C(C)/C(=C\\C)CNS.C=O", "barrier": 192, "reaction_energy": 75, "error": 3, "type": "loss of formaldehyde"}, {"product": "C=C(C)C1(CC)CN(S)CO1", "barrier": 234, "reaction_energy": -42, "error": 3}]}

{"reactant": "COC1BON1C", "reactions_kj_mol": [{"product": "CO/C=[N+](\\C)B[O-]", "barrier": 115, "reaction_energy": -248, "error": 2}, {"product": "B=O.C/N=C/OC", "barrier": 126, "reaction_energy": -202, "error": 2, "type": "retro-[2+2] cycloaddition"}, {"product": "B=O.C/N=C\\OC", "barrier": 154, "reaction_energy": -183, "error": 9, "type": "retro-[2+2] cycloaddition"}]}

{"reactant": "CO[SiH2]P(O)#[N+]C#C[O-]", "reactions_kj_mol": [{"product": "CO[SiH2]/[P+]([O-])=N/C=C=O", "barrier": 46, "reaction_energy": -110, "error": 3, "type": "[1,4] hydrogen shift"}]}

{"reactant": "CC/C=C(/CO)SCCC", "reactions_kj_mol": [{"product": "C=CC.CCCC(=S)CO", "barrier": 197, "reaction_energy": 73, "error": 3, "type": "loss of propene"}, {"product": "CCCSC1(CCC)CO1", "barrier": 259, "reaction_energy": 39, "error": 3}, {"product": "C=C(/C=C/C)SCCC.O", "barrier": 337, "reaction_energy": 32, "error": 3, "type": "loss of water"}]}

{"reactant": "N#CN1C(=O)C2SN21", "reactions_kj_mol": [{"product": "O=C1N=C=NS2=NC12", "barrier": 66, "reaction_energy": 39, "error": 3, "type": "[2,3] sigmatropic shift"}, {"product": "N#C/N=N\\SC=C=O", "barrier": 180, "reaction_energy": -19, "error": 2}, {"product": "O=C1N=C=NN2SC12", "barrier": 215, "reaction_energy": 69, "error": 3, "type": "[1,3] shift of a group"}]}

{"reactant": "C/C(N)=C1/CNC1N=O", "reactions_kj_mol": [{"product": "C/C(N)=C1/CN/C1=[NH+]/[O-]", "barrier": 174, "reaction_energy": -38, "error": 3, "type": "[1,2] hydrogen shift"}, {"product": "C=C(C(C)=N)C(N)N=O", "barrier": 223, "reaction_energy": -58, "error": 9}, {"product": "C[C@@]1(N)ON=C2NC[C@@H]21", "barrier": 227, "reaction_energy": -72, "error": 3}, {"product": "C/C(N)=C1/CN/C1=N/O", "barrier": 257, "reaction_energy": -91, "error": 3, "type": "[1,3] hydrogen shift"}, {"product": "C/C([NH-])=C1/C[NH2+]C1N=O", "barrier": 261, "reaction_energy": 173, "error": 3, "type": "[1,5] hydrogen shift"}]}

{"reactant": "CCNC1=CO[C@@H](C)[C@H]1C", "reactions_kj_mol": [{"product": "CCN[C@@]1(C=O)[C@H](C)[C@@H]1C", "barrier": 237, "reaction_energy": 43, "error": 9, "type": "[1,3] shift of a group"}, {"product": "CCN/C(C=O)=C(\\C)CC", "barrier": 280, "reaction_energy": 3, "error": 3}, {"product": "CC/N=C1/CO[C@@H](C)[C@H]1C", "barrier": 303, "reaction_energy": -14, "error": 3, "type": "[1,3] hydrogen shift"}, {"product": "CCN=C=COC(C)CC", "barrier": 454, "reaction_energy": 114, "error": 3}]}

{"reactant": "CBCNS/C(F)=C\\CN", "reactions_kj_mol": [{"product": "CBC=N.NCCC(F)=S", "barrier": 117, "reaction_energy": 21, "error": 3}, {"product": "C=[NH+][BH-](C)C(CN)C(F)=S", "barrier": 137, "reaction_energy": -123, "error": 3}, {"product": "CB1CNS1.NC/C=C/F", "barrier": 272, "reaction_energy": -22, "error": 3}, {"product": "CBC/N=[S+]/[C-](F)CCN", "barrier": 324, "reaction_energy": 110, "error": 3, "type": "[1,4] hydrogen shift"}]}

{"reactant": "C1=NCCC2=C1SC2", "reactions_kj_mol": [{"product": "C=C1CCN=CC1=S", "barrier": 106, "reaction_energy": -36, "error": 2, "type": "ring opening"}, {"product": "C=N/C=C1/SCC1=C", "barrier": 162, "reaction_energy": 52, "error": 2, "type": "ring opening"}, {"product": "C1=NC=C2SCC2C1", "barrier": 181, "reaction_energy": -15, "error": 3, "type": "[1,5] hydrogen shift"}, {"product": "C1=C2CSC2=CNC1", "barrier": 209, "reaction_energy": 15, "error": 3, "type": "[1,5] hydrogen shift"}, {"product": "C1=[NH+][CH-]C2=C(C1)CS2", "barrier": 267, "reaction_energy": 95, "error": 2, "type": "[1,2] hydrogen shift"}, {"product": "C1=N[C@@H]2[C@H]3SC[C@@]23C1", "barrier": 294, "reaction_energy": 31, "error": 2}]}